Isomers by computed energy, kcal/mol (gas phase, electronic energies; best shapes found; machine-learned potential, ±0.6 kcal/mol)

isomer,energy
CCCC(=N)COC,0.0
CC/C=C(\N)COC,1.8
CC/C=C(\[NH3+])[CH-]OC,67.7

isomer,energy
NCC(C=O)[N+](=O)[O-],0.0
NCC(C=O)ON=O,1.3
NC[C@@H]1O[C@H]1ON=O,18.2
NC[C@@H]1O[C@H]1[N+](=O)[O-],20.6
NCC1OC=[N+]([O-])O1,20.7
NCC1O/C1=[N+](\[O-])O,51.2

isomer,energy
C=C(N)/C(C)=C(/C#N)CBr,0.0
C/C(N)=C(C)\C(C#N)=C\Br,1.8
CC1=C(C#N)[C@@H](Br)[C@]1(C)N,5.0

isomer,energy
CNCN=C=CC=O,0.0
CN/C=N\C#CCO,11.0
CNCNC#CC=O,15.5
CNCN=C=C=CO,21.4